Easiest reactions found, calculated (electronic energies, gas phase; products apart; closed-shell steps only; from a machine-learned potential)

{"reactant": "C=C=C(CC(=C)Br)ON1[SiH2]S1", "reactions_kj_mol": [{"product": "C=C=C(CC(=C)Br)O[SiH2]N=S", "reaction_energy": -193, "barrier": 59, "error": 9}, {"product": "C=C=C(CC(=C)Br)ON[SiH]=S", "reaction_energy": -150, "barrier": 136, "error": 9}, {"product": "C#C[C@]1(ON2[SiH2]S2)C[C@@]1(C)Br", "reaction_energy": 30, "barrier": 193, "error": 3}]}


{"reactant": "C=C1C(O)=C(C#CS)CC1C", "reactions_kj_mol": [{"product": "C=C1C(=O)C(=C=CS)CC1C", "reaction_energy": -9, "barrier": 149, "error": 3, "type": "[1,5] hydrogen shift"}, {"product": "CC1=C([O-])C(=C=C=[SH+])CC1C", "reaction_energy": 106, "barrier": 222, "error": 9, "type": "[1,4] hydrogen shift"}, {"product": "CC1CC2=C=C(S)CC1=C2O", "reaction_energy": 308, "barrier": 328, "error": 3, "type": "ring closure (ring of 6)"}]}


{"reactant": "CC(S)C1=CC1=S", "reactions_kj_mol": [{"product": "C[C@H]1S[C@H]1C=C=S", "reaction_energy": -78, "barrier": 184, "error": 2}, {"product": "C/C=C1C=C/1SS", "reaction_energy": 55, "barrier": 235, "error": 9, "type": "[1,5] shift of a group"}, {"product": "SC1=C[C@]12C[C@@H]2S", "reaction_energy": 118, "barrier": 325, "error": 2}]}


{"reactant": "C=CCCC(=O)O/C=C\\C", "reactions_kj_mol": [{"product": "CCC1CC=CCC(=O)O1", "reaction_energy": -67, "barrier": 247, "error": 2}, {"product": "C=CC=O.C=CCCC=O", "reaction_energy": 125, "barrier": 278, "error": 2}, {"product": "C=CCC=C=O.CCC=O", "reaction_energy": 127, "barrier": 292, "error": 2}, {"product": "C[C@H](C=O)[C@H]1CCC(=O)C1", "reaction_energy": -69, "barrier": 306, "error": 2}, {"product": "C/C=C\\OC1(O)CC=CC1", "reaction_energy": 26, "barrier": 309, "error": 2}, {"product": "C=CC/C=C(/O)O/C=C\\C", "reaction_energy": 115, "barrier": 316, "error": 2, "type": "[1,3] hydrogen shift"}, {"product": "C/C=C\\OC1=CCC(C)O1", "reaction_energy": 62, "barrier": 332, "error": 2}]}


{"reactant": "C=C=C=C1OC(=S)CS1", "reactions_kj_mol": [{"product": "C=C=C=C1OC(S)=CS1", "reaction_energy": 32, "barrier": 252, "error": 3, "type": "[1,3] hydrogen shift"}, {"product": "C#CC#CSCC(O)=S", "reaction_energy": 45, "barrier": 261, "error": 3}]}


{"reactant": "C=CC([Se]C)c1ccc(N)cc1", "reactions_kj_mol": [{"product": "C[Se][C@H]1C=C[C@@H]2C=C(N)CC=C21", "reaction_energy": 67, "barrier": 366, "error": 4}]}


{"reactant": "CN=C=CC(C)(F)C(C)=O", "reactions_kj_mol": [{"product": "C=C1OC(NC)=CC1(C)F", "reaction_energy": -38, "barrier": 258, "error": 3}, {"product": "C=C1O/C(=N\\C)CC1(C)F", "reaction_energy": -66, "barrier": 261, "error": 3}, {"product": "C#CNC.C=C(F)C(C)=O", "reaction_energy": 177, "barrier": 282, "error": 3}, {"product": "C/N=C\\C=C(\\C)F.C=C=O", "reaction_energy": 87, "barrier": 316, "error": 3, "type": "loss of ketene"}]}


{"reactant": "CC1=C(S)C[C@H](O)[C@@H]1CN", "reactions_kj_mol": [{"product": "C[C@@H]1C(=S)C[C@H](O)[C@@H]1CN", "reaction_energy": 19, "barrier": 230, "error": 3}, {"product": "CC(=C=S)[C@@H](CN)[C@H](C)O", "reaction_energy": 96, "barrier": 326, "error": 3}, {"product": "C/C(S)=C(/C)C(C=O)CN", "reaction_energy": 60, "barrier": 369, "error": 3}, {"product": "C/C(CCN)=C(\\S)CC=O", "reaction_energy": 63, "barrier": 379, "error": 3}]}